Hydrogen transfer between molecules, calculated reaction energy (gas phase, electronic energies; relative to the pair in contact; products in contact; machine-learned potential, ±0.9 kcal/mol)

reaction energy in kcal/mol
- C=[N+]([O-])[O-].O=[N+]([O-])/C=C\CF → C=[N+]([O-])O.[O-][N+]([O-])=C/C=C/F: -8.4
- C=[N+]([O-])[O-].COCC(=O)OC(C)=O → C=C([O-])OC(=O)COC.C[N+](=O)[O-]: +5.6
- C=[N+]([O-])[O-].COCC(=O)OC(C)=O → C=[N+]([O-])O.CO/C=C(\[O-])OC(C)=O: +12.5
- C=[N+]([O-])[O-].COCC(=O)OC(C)=O → C=C([O-])OC(=O)COC.C=[N+]([O-])O: +12.1